Calculated relative energies of isomers, kcal/mol (gas phase, no zero-point energy; best shapes found; from a machine-learned potential, ±0.4 kcal/mol)

| isomer | energy |
|---|---|
| CC(=O)CC(C)C(C)C | 0.0 |
| CC(=O)C(C)(C)C(C)C | 0.2 |
| C[C@H]1C[C@](C)(O)C1(C)C | 13.6 |

| isomer | energy |
|---|---|
| C=C(CCC)C(=C=O)CC=O | 0.0 |
| CCC1C(=O)C2=C1COCC2 | 1.1 |
| CC/C=C1\COCCC1=C=O | 3.0 |
| O=CC1=C(C2CC2)COCC1 | 5.5 |
| CCCC12COCC=C1C2=O | 38.2 |